Calculated reactions, lowest barriers found (gas phase, no zero-point energy; products apart, ions in contact; closed-shell steps only)

N[C@@](F)([SiH3])[C@@H](O)OO
  NC(F)([SiH3])C=O.OO   barrier 226 ± 2 kJ/mol; reaction energy 88 ± 2 kJ/mol

---

CCC(=C=N)OOC
  CCC(=O)C#[NH+].C[O-]   barrier 30 ± 9 kJ/mol; reaction energy 26 ± 9 kJ/mol
  CCC(=O)C(=N)CO   barrier 150 ± 2 kJ/mol; reaction energy -385 ± 2 kJ/mol

---

C=C(C)O/C(F)=C(/Cl)CBr
  C#CC.O=C(F)C(Cl)CBr   barrier 198 ± 3 kJ/mol; reaction energy 37 ± 3 kJ/mol
  C=C=C.O=C(F)C(Cl)CBr   barrier 211 ± 3 kJ/mol; reaction energy 43 ± 3 kJ/mol
  C=C=C.O/C(F)=C(/Cl)CBr   barrier 283 ± 3 kJ/mol; reaction energy 132 ± 3 kJ/mol
  C#CC.O/C(F)=C(/Cl)CBr   barrier 297 ± 3 kJ/mol; reaction energy 126 ± 3 kJ/mol
  C=C(C)OC(F)=C=CBr.Cl   barrier 354 ± 3 kJ/mol; reaction energy 149 ± 3 kJ/mol

---

C=C(F)C1(O)OCCN1N
  C=C(F)C(=O)N(N)CCO   barrier 167 ± 3 kJ/mol; reaction energy -28 ± 3 kJ/mol
  C=C(F)C(=O)OCCNN   barrier 274 ± 3 kJ/mol; reaction energy -15 ± 3 kJ/mol
  C=C(F)C1(O)OC[CH-]N1[NH3+]   barrier 290 ± 3 kJ/mol; reaction energy 282 ± 3 kJ/mol
  C#CC1(O)OCCN1N.F   barrier 326 ± 3 kJ/mol; reaction energy 126 ± 3 kJ/mol
  C=CN(N)C(O)(O)C(=C)F   barrier 361 ± 3 kJ/mol; reaction energy 15 ± 3 kJ/mol

---

CSC(O)(O)CNC(C)=O
  CS[C@@]1(O)CN[C@](C)(O)O1   barrier 163 ± 3 kJ/mol; reaction energy 53 ± 3 kJ/mol
  CSC(=O)CNC(C)=O.O   barrier 163 ± 3 kJ/mol; reaction energy 9 ± 3 kJ/mol
  CC(=O)NCC(=O)O.CS   barrier 171 ± 3 kJ/mol; reaction energy 3 ± 3 kJ/mol
  C=C(O)NCC(O)(O)SC   barrier 304 ± 3 kJ/mol; reaction energy 119 ± 3 kJ/mol
  C.CSC(O)(O)CN=C=O   barrier 386 ± 3 kJ/mol; reaction energy 88 ± 3 kJ/mol

---

C=C(C)C(F)Br
  C[C@@]1(Br)C[C@H]1F   barrier 236 ± 2 kJ/mol; reaction energy 43 ± 2 kJ/mol
  C[C@@]1(F)C[C@H]1Br   barrier 303 ± 9 kJ/mol; reaction energy 35 ± 2 kJ/mol
  C=C=CBr.CF   barrier 513 ± 2 kJ/mol; reaction energy 179 ± 2 kJ/mol

---

C#CN[SiH2]C(C)N=C=O
  C=[C-]/[NH+]=[SiH]/C(C)N=C=O   barrier 202 ± 3 kJ/mol; reaction energy 124 ± 3 kJ/mol
  C#CN[SiH2]C=C.N#CO   barrier 226 ± 3 kJ/mol; reaction energy 173 ± 3 kJ/mol
  C#CN1[SiH2]C(C)N=C1O   barrier 243 ± 3 kJ/mol; reaction energy 9 ± 3 kJ/mol
  C#CN1[SiH2]C(C)NC1=O   barrier 259 ± 3 kJ/mol; reaction energy -55 ± 3 kJ/mol
  C#CN[SiH2]C=C.N=C=O   barrier 270 ± 3 kJ/mol; reaction energy 70 ± 3 kJ/mol
  C=C=N[SiH2]C(C)N=C=O   barrier 311 ± 3 kJ/mol; reaction energy -66 ± 3 kJ/mol

---

C=C(C)N(C(F)=C=O)C(C)O
  CC1=[N+](C(C)O)C(F)=C([O-])C1   barrier 143 ± 3 kJ/mol; reaction energy -40 ± 3 kJ/mol
  CC(C)=NC(F)=C=O.CC=O   barrier 169 ± 3 kJ/mol; reaction energy 29 ± 3 kJ/mol
  C=C(C)NC(F)=C=O.CC=O   barrier 222 ± 3 kJ/mol; reaction energy 91 ± 3 kJ/mol
  C[C@@H]1CO[C@H](C)N1C(F)=C=O   barrier 334 ± 3 kJ/mol; reaction energy -18 ± 3 kJ/mol

---

CC(=O)OC(O)(O)CF
  CC(=O)O.O=C(O)CF   barrier 51 ± 3 kJ/mol; reaction energy 0 ± 3 kJ/mol
  CC(=O)O.OC(O)=CF   barrier 180 ± 3 kJ/mol; reaction energy 110 ± 3 kJ/mol
  CC(=O)OC(=O)CF.O   barrier 193 ± 3 kJ/mol; reaction energy 51 ± 3 kJ/mol

---

C/C=C(/NC=O)C(=O)O
  C/C=C1/NC(O)OC1=O   barrier 179 ± 3 kJ/mol; reaction energy 38 ± 3 kJ/mol
  C/C=C(/N=C/O)C(=O)O   barrier 201 ± 3 kJ/mol; reaction energy 56 ± 3 kJ/mol

---

C=C[C@@H](C#N)[C@@H](C)CO
  C[C@H]1CO[C@H](C)[C@H]1C#N   barrier 231 ± 3 kJ/mol; reaction energy -56 ± 3 kJ/mol
  C/C=C/C#N.C=CCO   barrier 238 ± 3 kJ/mol; reaction energy 96 ± 3 kJ/mol
  C=C[C@H]1C(=N)OC[C@@H]1C   barrier 265 ± 3 kJ/mol; reaction energy -23 ± 3 kJ/mol
  C=CC(C#N)C(=C)C.O   barrier 310 ± 3 kJ/mol; reaction energy 49 ± 3 kJ/mol
  C=C[C@@]1([C@@H](C)CO)C=N1   barrier 331 ± 9 kJ/mol; reaction energy 166 ± 3 kJ/mol
  C#C.CC(C=C=N)CO   barrier 357 ± 3 kJ/mol; reaction energy 268 ± 3 kJ/mol
  C[C@H]1COCC[C@H]1C#N   barrier 388 ± 3 kJ/mol; reaction energy -61 ± 3 kJ/mol
  C=CC(C#N)CC.C=O   barrier 405 ± 3 kJ/mol; reaction energy 81 ± 3 kJ/mol

---

CC/C(=C\F)CSC
  C=C(CC)CF.C=S   barrier 191 ± 2 kJ/mol; reaction energy 116 ± 2 kJ/mol